Hydrogen shift, calculated (electronic energies, gas phase; closed-shell steps only; from a machine-learned potential)

(reaction energy, barrier; kJ/mol)
- NCC1=CC2=CC1CO2 → NCC1=C[C-]2CC1C=[O+]2: -50 ± 9, 130 ± 9
- NC1=C2C[SiH]2C=CC1=S → [NH2+]=C1C([S-])=CC[SiH]2C=C12: 56 ± 3, 253 ± 3
- N#CCCCc1ccc(N)cc1 → N#CCCCC1=CCC(=N)C=C1: 111 ± 4, 340 ± 4
- CC1N=C(OC=S)CNO1 → CC1=N[C-](OC=S)C[NH2+]O1: 286 ± 3, 301 ± 3
- CNC1CON1C → CN[C-]1C[OH+]N1C: 361 ± 2, 364 ± 2
- N[C@H]1CN2C(=O)CO[C@]12CO → NC1C[NH+]2C([O-])=COC12CO: 143 ± 3, 388 ± 3